Loss of water, calculated barrier and reaction energy (gas phase, no zero-point energy; products apart; closed-shell steps only; machine-learned potential, ±0.6 kcal/mol)

barrier, reaction energy in kcal/mol
BC1[BH2-][S+]1C(C)C(C)O | BC1[BH2-][S+]1/C(C)=C\C.O | 67.8 | +13.0
COCC(=O)N(C)O | C=NC(=O)COC.O | 70.4 | -12.8
C[C@@]1(S)S[C@H]1/C=N/O | C[C@@]1(S)S[C@H]1C#N.O | 64.3 | -28.6
B/C=C/CC(C)(N)O | B/C=C/CC(C)=N.O | 53.6 | +13.0
O=CC(Cl)NO | N=C(Cl)C=O.O | 55.3 | -28.6
CCCP(C)O | CC/C=P\C.O | 66.1 | +35.1
CNCC(O)(C=N)N(C)C | CNCC(=C=N)N(C)C.O | 60.2 | +27.2